Lowest calculated barriers found (gas phase, no zero-point energy; reactants and products apart; closed-shell steps only)

reaction, barrier, reaction energy (kJ/mol)
C/C(O)=N/N=S.CNCSCS>>CNCSCSN([S-])/[NH+]=C(/C)O  123 ± 9  35 ± 9
C[SiH](C)C1SCC1=O>>C[SiH](C)OC1=CSC1  176 ± 2  -27 ± 2
C[SiH](C)C1SCC1=O>>C=S.C[SiH](C)C=C=O  233 ± 2  115 ± 2
C[SiH](C)C1SCC1=O>>C=C=O.C[SiH](C)C=S  234 ± 2  147 ± 2
C[SiH](C)C1SCC1=O>>C[Si](C)=CSCC=O  236 ± 2  113 ± 2
C[SiH](C)C1SCC1=O>>C[Si]1(C)CC(=O)CS1  269 ± 2  -156 ± 2
C[SiH](C)C1SCC1=O>>C[SiH](C)C1=C(O)CS1  307 ± 2  53 ± 2
C[SiH](C)C1SCC1=O>>C[SiH](C)C1SC=C1O  341 ± 2  65 ± 2
C=C=C(Cl)N=O.CN(N)CCP>>C=C/C(Cl)=N\OPCCN(C)N  5 ± 4  -356 ± 4
C=C=C(Cl)N=O.CN(N)CCP>>C=C(/C(Cl)=N\O)C(P)CN(C)N  74 ± 4  -305 ± 4
CBC=C(O)O.CON(S)CS>>CON(CS)[S+]1[BH-](C)C1C(O)O  223 ± 4  -26 ± 4